Isomers, calculated energies in kcal/mol (electronic energies, gas phase; best shapes found)

CC[C@@H]1SC=C[C@H]1CC < CCC/C(=C\C=S)CC < CCC(/C=C\C=S)CC < CC/C=C(/CC)CC=S < C/C=C\C(CC)CC=S ≈ C/C=C/C(CC)CC=S
0.0, 13.4 ± 0.6, 17.5 ± 0.6, 19.5 ± 0.6, 20.9 ± 0.6, 20.9 ± 0.6

---

CC1=C(C(C)(O)F)CCCC1 < C/C(F)=C1\CCCCC1(C)O < CC(=O)CCCC/C=C(\C)F < C=C(O)/C(CCCC)=C(/C)F
0.0, 10.0 ± 0.8, 14.7 ± 0.8, 25.2 ± 0.8

---

CC1=C(Br)C(F)NCC1=S < CC1=C(S)CNC(F)=C1Br < CC1=C2S[C@@H]2N[C@H](F)[C@@H]1Br < CC(C(=S)C=N)/C(Br)=C\F < C=NC(F)/C(Br)=C(/C)C=S
0.0, 6.9 ± 0.7, 22.6 ± 0.7, 25.0 ± 0.7, 26.0 ± 0.7

---

COC(=O)C(F)SC1=CCN1 < COC1=C(F)S[C@@H]2NC[C@@H]2O1 < CO[C@H](O[C@@H]1C=NC1)C(F)=S
0.0, 14.4 ± 0.8, 24.4 ± 0.8

---

C=CC1=NC(CC)CO1 < C=C=C1NC(CC)CO1 < C=C=C=NC(CC)CO < C=C=C=[NH+]C(CC)C[O-]
0.0, 33.4 ± 0.6, 46.1 ± 0.6, 102.4 ± 2.1

---

C/C(CC(Cl)CN)=N\N < C/C(=C/C(Cl)CN)NN < C/C(=C\C(Cl)CN)NN < C/C(C[C-](Cl)C[NH3+])=N\N
0.0, 10.9 ± 0.6, 12.4 ± 0.6, 64.7 ± 0.6